Loss of ammonia, calculated reaction energy (gas phase, no zero-point energy; products apart; closed-shell steps only; machine-learned potential, ±0.6 kcal/mol)

(reaction energy; kcal/mol)
C=N[C@@H](CC)[C@H](N)O → C=NC(C=O)CC.N: 13.8
CC(=C=N)/C=N/N → CC(=C=N)C#N.N: -16.1
COC(N)(N)C(C)CN → COC(=N)C(C)CN.N: 6.7
CNC(C)(C)C(C)(N)C(F)=S → C=C(C(F)=S)C(C)(C)NC.N: 16.1
C[C@H](N)[C@@H](C)S → C/C=C(/C)S.N: 12.9
C=CC[C@@](C)(N)[C@@H](C)N → C=C/C=C(\C)C(C)N.N: 12.3
C[C@H](N)[C@@H](C)S → C=CC(C)S.N: 17.1
C[C@@]1(N)OCC[C@@]1(N)F → C=C1OCCC1(N)F.N: 21.5
C=C(F)[C@@H](N=O)O[C@@H](N)O → C=C(F)C(N=O)OC=O.N: 1.4
CC(C(=O)O)C(C)(N)N → CC(=N)C(C)C(=O)O.N: 13.1
N=C1CCC(N)N1 → N.N=C1CCC=N1: 16.8
CC(=O)C(N)C(C)(C)N → C=C(C)C(N)C(C)=O.N: 17.1